Loss of hydrogen fluoride: 6 computed examples (gas phase, no zero-point energy; reactants and products apart; closed-shell steps only; ±0.6 kcal/mol)

barrier, reaction energy in kcal/mol
C/C(CO)=C(\C)CCF>>CC/C(C)=C(/C)C=O.F  76  -4
CC[C@@](C)(F)[C@H](Br)OC>>C/C=C(\C)C(Br)OC.F  63  14
C[C@@]1(O)C[C@H](F)CN1>>CC1(O)CC=CN1.F  54  9
CC(C)[C@@H](C)[C@](C)(F)Br>>C=C(Br)C(C)C(C)C.F  64  15
CONC(C)(C)C(O)F>>CONC(C)(C)C=O.F  49  15
C/C=C(\Cl)NN.FC1(Br)CN1>>BrC1=NC1.CC/C(Cl)=N/N.F  36  3